Easiest reactions found, calculated (gas phase, no zero-point energy; products apart; closed-shell steps only; machine-learned potential, ±2 kJ/mol)

From C/C=C/[C@H](O)C[C@H](C)O

| product | barrier (kJ/mol) | reaction energy (kJ/mol) |
|---|---|---|
| CC[C@@H]1O[C@@H](C)C[C@H]1O | 250 | -39 |
| C[C@H]1CC(O)C[C@H](C)O1 | 273 | -52 |
| CC[C@H]1O[C@@H]1C[C@H](C)O | 289 | 36 |
| C/C=C/C=C/C(C)O.O | 291 | 39 |
| CC[C@@H]1O[C@@H]1C[C@H](C)O | 308 | 42 |
| CC=C=CCC(C)O.O | 317 | 105 |
| C/C=C/C=O.CC(C)O | 385 | 45 |
| C/C=C/C(C)O.CC=O | 388 | 58 |

From COC(N)(CN)C(C)=O

| product | barrier (kJ/mol) | reaction energy (kJ/mol) |
|---|---|---|
| C/C(O)=C(/N)CN.C=O | 208 | 88 |
| CC(=O)C(=N)CN.CO | 234 | 57 |
| C=C(O)C(N)(CN)OC | 288 | 46 |
| COC([NH3+])([CH-]N)C(C)=O | 289 | 250 |

From COC(C)(C(N)=O)C(=O)O

| product | barrier (kJ/mol) | reaction energy (kJ/mol) |
|---|---|---|
| CO[C@]1(C)C(=O)O[C@@]1(N)O | 145 | 105 |
| CO[C@]1(C)C(=O)O[C@@]1([NH3+])[O-] | 176 | 174 |
| COC(C)(C(=N)O)C(=O)O | 217 | 70 |
| COC1(C)C(=O)NC1(O)O | 251 | 102 |
| COC(C)C(N)=O.O=C=O | 343 | -24 |

From BC1(CO)CN1C(C)=S

| product | barrier (kJ/mol) | reaction energy (kJ/mol) |
|---|---|---|
| B=CCO.C=NC(C)=S | 254 | 147 |

From CN(C)CC#CC(N)=O

| product | barrier (kJ/mol) | reaction energy (kJ/mol) |
|---|---|---|
| CN(C)CC#CC(=N)O | 193 | 46 |
| C#CCN(C)C.N=C=O | 303 | 62 |

From C[C@H]1NC[C@H](F)N1

| product | barrier (kJ/mol) | reaction energy (kJ/mol) |
|---|---|---|
| CC1N=CCN1.F | 169 | 47 |
| CC1NC=CN1.F | 189 | 80 |
| C/C=N/C(F)CN | 249 | 35 |
| C/C=N\C(F)CN | 282 | 55 |
| C=CNC(F)CN | 302 | 44 |
| CNC(C)/N=C\F | 423 | 55 |